Easiest reactions found, calculated (gas phase, no zero-point energy; relative to separate molecules; products apart, ions in contact)

# CONCCF.CP1CC1=C=O
* CON(CCF)/C(O)=C1\CP1C, activation energy 27.8 ± 0.9 kcal/mol   energy change -12.3 ± 0.8 kcal/mol

# C=C=NC1C(=C)N1CO
* C=C=NC1N=C1C.C=O, activation energy 35.9 ± 0.6 kcal/mol   energy change 8.1 ± 0.6 kcal/mol
* C=C/N=C/C(=C)/N=C\O, activation energy 36.7 ± 0.7 kcal/mol   energy change -49.9 ± 0.6 kcal/mol
* C=C1C/C(=N\CO)C=N1, activation energy 37.4 ± 2.1 kcal/mol   energy change -55.8 ± 0.6 kcal/mol
* C=C/N=C\C(=C)/N=C/O, activation energy 40.3 ± 0.7 kcal/mol   energy change -46.5 ± 0.6 kcal/mol
* C=C1C/C(=N/CO)C=N1, activation energy 42.5 ± 2.1 kcal/mol   energy change -53.4 ± 0.6 kcal/mol
* C=C=NC1NC1=C.C=O, activation energy 50.7 ± 0.6 kcal/mol   energy change 18.1 ± 0.6 kcal/mol

# C#C/N=C/N=N.OC12CN1[SiH2]2
* C=C=N/C=N\[NH-].OC12C[N+]1=[SiH]2, activation energy 36.2 ± 2.1 kcal/mol   energy change 28.2 ± 2.1 kcal/mol
* C=C=N[C@H](N=N)O[C@]12CN1[SiH2]2, activation energy 36.9 ± 0.8 kcal/mol   energy change -24.9 ± 0.8 kcal/mol

# C[C+](C)C(C)C(F)F
* C[C@H]1[C@@H](C)C[F+][C@H]1F, activation energy 23.1 ± 0.6 kcal/mol   energy change 13.6 ± 0.6 kcal/mol
* C[C+](C)[C@H](F)[C@H](C)F, activation energy 30.9 ± 0.6 kcal/mol   energy change 7.8 ± 0.6 kcal/mol
* C[CH+]CC(C)C(F)F, activation energy 31.1 ± 0.6 kcal/mol   energy change 6.4 ± 0.6 kcal/mol
* CC(C)=C(C)[CH+]F.F, activation energy 41.0 ± 0.6 kcal/mol   energy change -1.4 ± 0.6 kcal/mol
* CC=C(C)C.F[CH+]F, activation energy 66.9 ± 2.1 kcal/mol   energy change 65.2 ± 2.1 kcal/mol